Calculated reactions, lowest barriers found (electronic energies, gas phase; reactants and products apart)

Reactions of COC(S)=C=S.FC1=C(Cl)B1
- COC1(S)BC(Cl)=C(F)C1=S: activation energy 15 ± 1 kcal/mol; reaction energy -64 ± 1 kcal/mol
- COC(=C=S)SB/C(Cl)=C/F: activation energy 25 ± 1 kcal/mol; reaction energy -56 ± 1 kcal/mol

* * *

Reactions of OC/N=C1/CN1
- C=NC1=NC1.O: activation energy 37 ± 1 kcal/mol; reaction energy +14 ± 1 kcal/mol  (loss of water)
- C=[NH+]/[C-]=N\CO: activation energy 49 ± 1 kcal/mol; reaction energy +33 ± 1 kcal/mol  (ring opening)
- CN=C=NCO: activation energy 50 ± 1 kcal/mol; reaction energy -25 ± 1 kcal/mol

* * *

Reactions of C[C@@]1([C@@](N)(F)/C=C/F)CN1
- CC1(C(=N)/C=C/F)CN1.F: activation energy 42 ± 1 kcal/mol; reaction energy +16 ± 1 kcal/mol  (loss of hydrogen fluoride)
- C/N=C(\C)C(N)(F)/C=C/F: activation energy 67 ± 1 kcal/mol; reaction energy -7 ± 1 kcal/mol
- C#C[C@](N)(F)[C@]1(C)CN1.F: activation energy 80 ± 1 kcal/mol; reaction energy +30 ± 1 kcal/mol  (loss of hydrogen fluoride)
- C[C@@]12CN1[C@@H](F)C[C@]2(N)F: activation energy 97 ± 1 kcal/mol; reaction energy -15 ± 1 kcal/mol

* * *

Reactions of CC1=C(CF)SC1
- C=C(C)C(=S)CF: activation energy 28 ± 1 kcal/mol; reaction energy -2 ± 1 kcal/mol  (ring opening)
- CC1[CH-][S+]=C1CF: activation energy 58 ± 1 kcal/mol; reaction energy +41 ± 1 kcal/mol  ([1,2] hydrogen shift)

* * *

Reactions of C[C@@]1(F)C2=C[C@@H]21.O=C=C1N=N1
- C[C@]1(F)[C@H]2[C@@H]3N4N=C4C(=O)[C@@]321: activation energy 2 ± 1 kcal/mol; reaction energy -62 ± 1 kcal/mol  ([4+2] cycloaddition)

* * *

Reactions of CNCCNN.O=NPSCO
- CNCCNN[NH+]([O-])PSCO: activation energy 21 ± 2 kcal/mol; reaction energy +2 ± 2 kcal/mol  (addition)
- CNCCNNN=O.OCSP: activation energy 47 ± 2 kcal/mol; reaction energy -3 ± 2 kcal/mol

* * *

Reactions of CCC(C)(C)SC#N
- C=C(C)CC.N=C=S: activation energy 43 ± 1 kcal/mol; reaction energy +19 ± 1 kcal/mol
- CC=C(C)C.N=C=S: activation energy 43 ± 1 kcal/mol; reaction energy +18 ± 1 kcal/mol
- CC=C(C)C.N#CS: activation energy 51 ± 1 kcal/mol; reaction energy +27 ± 1 kcal/mol
- CCC(C)(C)N=C=S: activation energy 56 ± 1 kcal/mol; reaction energy -5 ± 1 kcal/mol  ([1,3] shift of a group)
- CC(C)(C)CSC#N: activation energy 65 ± 1 kcal/mol; reaction energy +2 ± 1 kcal/mol

* * *

Reactions of N[C@@H]1O[C@@]12COO2
- NC1OOCC1=O: activation energy 17 ± 1 kcal/mol; reaction energy -34 ± 1 kcal/mol
- C=O.NC=O.[C-]#[O+]: activation energy 25 ± 2 kcal/mol; reaction energy -83 ± 1 kcal/mol

* * *

Reactions of CC#CSC(C)=C(C)C
- C=C(C)/C(C)=[S+]\[C-]=C\C: activation energy 41 ± 1 kcal/mol; reaction energy +30 ± 1 kcal/mol  ([1,6] hydrogen shift)
- C#CC.C=C(C)C(C)=S: activation energy 51 ± 1 kcal/mol; reaction energy +18 ± 1 kcal/mol
- C=C=[C-]/[S+]=C(/C)C(C)C: activation energy 57 ± 1 kcal/mol; reaction energy +38 ± 1 kcal/mol  ([1,6] hydrogen shift)
- C=C=C(C)C.CC#CS: activation energy 77 ± 1 kcal/mol; reaction energy +37 ± 1 kcal/mol

* * *

Reactions of C=C=C(C)C(=N)C(=C)C
- C=C(C)C1=C(C)C(=C)N1: activation energy 38 ± 1 kcal/mol; reaction energy 0 ± 1 kcal/mol  (ring closure (ring of 4))

* * *

Reactions of C=C=C(O)C(C)(C=S)NC=C
- C=CN1[C@@](C)(C=S)[C@]1(O)C=C: activation energy 49 ± 1 kcal/mol; reaction energy -5 ± 1 kcal/mol
- C=C=C(O)C1(C)CSCC=N1: activation energy 51 ± 1 kcal/mol; reaction energy -23 ± 1 kcal/mol
- C=C=C(O)/C(C)=C/S.C=C=N: activation energy 57 ± 1 kcal/mol; reaction energy +18 ± 1 kcal/mol
- C=CNC(=C)C=S.CC#CO: activation energy 60 ± 1 kcal/mol; reaction energy +22 ± 1 kcal/mol
- C=C=C=O.C=CNC(C)C=S: activation energy 96 ± 1 kcal/mol; reaction energy +20 ± 1 kcal/mol

* * *

Reactions of C/C=C1/CB1C
- CC#CB(C)C: activation energy 49 ± 1 kcal/mol; reaction energy -26 ± 1 kcal/mol